Loss of methanol, calculated barrier and reaction energy (gas phase, electronic energies; products apart, ions in contact; closed-shell steps only; from a machine-learned potential)

barrier, reaction energy in kcal/mol
C=C(OC)C(S)Cl>>C=C=C(S)Cl.CO  76.1 ± 0.5  35.3 ± 0.5
CONCC(=O)O>>CO.N=CC(=O)O  52.1 ± 0.5  -17.9 ± 0.5
COC(C)C(C)(C)OC>>C=C(C)C(C)OC.CO  67.3 ± 0.4  15.6 ± 0.4
CO/C(C)=C\CN>>C=C=CCN.CO  79.6 ± 0.5  30.7 ± 0.5
COC(=O)COS(C)(=O)=O>>CO.CS(=O)(=O)OC=C=O  80.8 ± 0.7  56.5 ± 0.7
CCC[OH+]COC>>CCC1C[OH+]1.CO  108.5 ± 0.4  14.9 ± 0.3
CO[C@]12CC=N[C@@]1(C)CCN2>>CC12CCN=C1CC=N2.CO  59.4 ± 0.8  18.4 ± 0.8
C=C(OC)C(S)Cl>>C#CC(S)Cl.CO  84.5 ± 0.5  38.8 ± 0.5
COCNCC(=O)O>>C=NCC(=O)O.CO  61.8 ± 0.6  17.0 ± 0.6
CO/C=C/B(O)O>>C#CB(O)O.CO  79.9 ± 0.5  31.6 ± 0.5
C=C1CC(S)(OC)O1>>C=C1CC(=S)O1.CO  38.4 ± 0.6  11.3 ± 0.6
COC(N)(N)SCN>>CO.N=C(N)SCN  41.5 ± 0.6  5.7 ± 0.6